Easiest reactions found, calculated (electronic energies, gas phase; reactants and products apart; closed-shell steps only; from a machine-learned potential)

From CO[C@@]1(C)C[C@@H]2OO[C@@H]21

| product | barrier (kcal/mol) | reaction energy (kcal/mol) | kind |
|---|---|---|---|
| COC(C)(C=O)CC=O | 22 ± 2 | -85 ± 1 |  |


From [N-]=[N+]=N[C@@H]1CCC[C@@H](F)C1

| product | barrier (kcal/mol) | reaction energy (kcal/mol) | kind |
|---|---|---|---|
| N#N.N=C1CCCC(F)C1 | 47 ± 2 | -53 ± 1 | loss of nitrogen |
| FC1CC=CCC1.[N-]=[N+]=N | 48 ± 1 | 20 ± 1 |  |
| FC1CC=NCCC1.N#N | 48 ± 2 | -40 ± 1 | loss of nitrogen |
| FC1C=CCCC1.[N-]=[N+]=N | 51 ± 1 | 21 ± 1 |  |
| N=N/N=C1/CCCC(F)C1 | 67 ± 1 | 10 ± 1 | [1,4] hydrogen shift |


From C=CSC(C=C)C=C

| product | barrier (kcal/mol) | reaction energy (kcal/mol) | kind |
|---|---|---|---|
| C=C/C=C/CCC=S | 26 ± 1 | -8 ± 1 | [3,3] sigmatropic shift |
| C=C/C=C/C.C=C=S | 43 ± 1 | 15 ± 1 |  |
| C=C/C=C\C.C=C=S | 43 ± 1 | 16 ± 1 |  |


From C=CC(CCO)S/C=C/OC(C)=O

| product | barrier (kcal/mol) | reaction energy (kcal/mol) | kind |
|---|---|---|---|
| CC(=O)OC(C=S)C/C=C/CCO | 32 ± 1 | -4 ± 1 | [3,3] sigmatropic shift |
| C#CSC(C=C)CCO.CC(=O)O | 58 ± 1 | 27 ± 1 | loss of acetic acid |


From CN[Si@@H](CN)[C@@H]1OCCN1N

| product | barrier (kcal/mol) | reaction energy (kcal/mol) | kind |
|---|---|---|---|
| C=C.CN[SiH](CN)O/C=N\N | 60 ± 1 | -16 ± 1 | loss of ethylene |
| CN[SiH](CN)[C-]1OCC[NH+]1N | 78 ± 1 | 43 ± 1 | [1,2] hydrogen shift |
| C=N.NC[SiH2]C1OCCN1N | 85 ± 1 | 43 ± 1 |  |
| CN[Si@](C)(N)[C@@H]1OCCN1N | 93 ± 1 | -36 ± 1 |  |


From CCC(S)=C=C(CC)CBr

| product | barrier (kcal/mol) | reaction energy (kcal/mol) | kind |
|---|---|---|---|
| CCC(=S)/C=C(/CC)CBr | 45 ± 1 | -14 ± 1 | [1,3] hydrogen shift |
| CCC1=C(C(CC)CBr)S1 | 56 ± 1 | 13 ± 1 |  |
| C/C=C(/C#CCC)CBr.S | 60 ± 1 | 20 ± 1 | loss of hydrogen sulfide |
| CBr.CCC#CC(=S)CC | 79 ± 1 | 21 ± 1 | loss of bromomethane |
| CC.CCC(=C=C=S)CBr | 80 ± 1 | 21 ± 1 | loss of ethane |
| CC.CCC(=S)C#CCBr | 82 ± 1 | 24 ± 1 | loss of ethane |


From C=CCS/C=C/COC

| product | barrier (kcal/mol) | reaction energy (kcal/mol) | kind |
|---|---|---|---|
| C=CCC(C=S)COC | 25 ± 1 | -2 ± 1 | [3,3] sigmatropic shift |
| C=CC.COCC=C=S | 48 ± 1 | 21 ± 1 | loss of propene |
| C=CCSCC=C.C=O | 51 ± 1 | 9 ± 1 | loss of formaldehyde |
| C=C[CH-]/[S+]=C\CCOC | 52 ± 1 | 28 ± 1 | [1,4] hydrogen shift |
| C=C=C.COCCC=S | 62 ± 1 | 32 ± 1 |  |
| COCCC1C=CCS1 | 96 ± 1 | -22 ± 1 |  |


From CC1(C)C=CN1SCN

| product | barrier (kcal/mol) | reaction energy (kcal/mol) | kind |
|---|---|---|---|
| CC(C)=C/C=N/SCN | 20 ± 1 | -21 ± 1 | ring opening |
| C=N.CC1(C)C=CN1S | 49 ± 1 | 25 ± 1 |  |
| C=N.CC1(C)CC=[N+]1[S-] | 51 ± 1 | 13 ± 1 |  |


From C=Nc1conc1C.S=C=CN(S)S

| product | barrier (kcal/mol) | reaction energy (kcal/mol) | kind |
|---|---|---|---|
| CC1=NOC2S/C(=C/N(S)S)CN=C12 | 12 ± 1 | -35 ± 1 | [4+2] cycloaddition |
| C=NC1=C(C)N2O[C@@H]1[C@H](N(S)S)C2=S | 32 ± 1 | -6 ± 1 | [4+2] cycloaddition |
| Cc1nocc1N(C)SC#CN(S)S | 34 ± 1 | -2 ± 1 | addition |


From C=NC1=CCC(F)C1

| product | barrier (kcal/mol) | reaction energy (kcal/mol) | kind |
|---|---|---|---|
| F[C@@H]1CC2=NC[C@H]2C1 | 43 ± 1 | 15 ± 1 | ring closure (ring of 4) |
| C=NC1=CCC=C1.F | 59 ± 1 | 11 ± 1 | loss of hydrogen fluoride |
| C/N=C1\C=CC(F)C1 | 84 ± 1 | -3 ± 1 | [1,5] hydrogen shift |
| C/N=C1/C[C@@]2(F)C[C@@H]12 | 101 ± 1 | 30 ± 1 |  |


From C=CCS/C=C\c1ccc(N)cc1

| product | barrier (kcal/mol) | reaction energy (kcal/mol) | kind |
|---|---|---|---|
| C=CCC(C=S)c1ccc(N)cc1 | 34 ± 1 | 2 ± 1 | [3,3] sigmatropic shift |


From C[C@@]1(F)NC[C@](N)(Br)S1

| product | barrier (kcal/mol) | reaction energy (kcal/mol) | kind |
|---|---|---|---|
| CC1=NCC(N)(Br)S1.F | 37 ± 1 | 6 ± 1 | loss of hydrogen fluoride |
| CC(F)(S)NCC(=N)Br | 49 ± 1 | 13 ± 1 |  |